Easiest reactions found, calculated (gas phase, no zero-point energy; closed-shell steps only; from a machine-learned potential, ±9 kJ/mol)

O=NC(=O)C#CC1CC1

| product | barrier (kJ/mol) | reaction energy (kJ/mol) |
|---|---|---|
| O=NC1=C=C=CCCO1 | 277 | 98 |
| O=NC(O)=C=C1[C@@H]2C[C@H]12 | 304 | 107 |
| O=[NH+]C([O-])=C=C=C1CC1 | 314 | 110 |
| O=NC(=O)/C=C1/[C@@H]2C[C@H]12 | 376 | 22 |
| C=CC=C=CC(=O)N=O | 401 | -46 |